Isomers by computed energy, kcal/mol (gas phase, electronic energies; best shapes found; from a machine-learned potential, ±0.6 kcal/mol)

C/C=N/C(C)=C(/F)C=S < C=CN/C(C)=C(\F)C=S < C[C@@]12N[C@@H]1CC(S)=C2F < C=CC(C)(N)C(F)=C=S < C[C@H]1N[C@@]1(C)C(F)=C=S
0.0, 0.2, 1.3, 20.1, 27.0

C[C@]12C[C@@]1(N)CC2=O < CC(=O)C1(C)C=C1N < C[C@@]1(O)[C@@H]2C(=N)[C@@]21C < C=C(O)C1(C)C=C1N
0.0, 15.4, 24.1, 27.1